Calculated reaction energies (gas phase, electronic energies; reactants and products apart; closed-shell steps only; from a machine-learned potential)

C=C(C)/C=C/O.C=CC(=C)OC
* C=C(OC)[C@@H]1CC(C)=C[C@@H](O)C1, ΔE = -167 ± 2 kJ/mol  ([4+2] cycloaddition)
C=CC(=C)C.O/C=C/CCl
* CC1=CC[C@@H](O)[C@H](CCl)C1, ΔE = -185 ± 3 kJ/mol  ([4+2] cycloaddition)
* C=CC(C)(C)C(C=O)CCl, ΔE = -109 ± 3 kJ/mol  (addition)
* C=C(C)[C@@H](C)[C@H](C=O)CCl, ΔE = -118 ± 3 kJ/mol  (addition)
CBC.CS/C=C/O
* CSC(CO)B(C)C, ΔE = -133 ± 2 kJ/mol  (addition)
* CS/C=C/OB(C)C.[H][H], ΔE = -120 ± 2 kJ/mol
* C.CBO/C=C/SC, ΔE = -144 ± 2 kJ/mol
* C/[S+]=C/C(O)=[B-](C)C.[H][H], ΔE = -22 ± 2 kJ/mol
* C=CSC.CB(C)O, ΔE = -217 ± 2 kJ/mol
* C.C/[BH-]=C(O)\C=[S+]\C, ΔE = -43 ± 2 kJ/mol
* C/C=C/SC.CBO, ΔE = -178 ± 2 kJ/mol
C1=CCC=C1.O/C=C/C1CCC1
* O=C[C@@H](C1CCC1)[C@@H]1C=CCC1, ΔE = -114 ± 2 kJ/mol  (addition)
C=C(C)C#CNO
* CC(C)=C=C=NO, ΔE = -32 ± 2 kJ/mol  ([1,5] hydrogen shift)
* C=C(C)C1=CN1O, ΔE = 64 ± 2 kJ/mol
N#CCN=C=O.O=NPC=S
* O=C=NC/C=N/S/C=P/N=O, ΔE = -31 ± 9 kJ/mol  (addition)
* N#C/C=N\C(=O)C(S)PN=O, ΔE = -44 ± 9 kJ/mol  (addition)
CS(=O)/C=C/O.Oc1ccccc1
* CS(=O)C1C(O)C2C=CC1(O)C=C2, ΔE = 1 ± 4 kJ/mol  ([4+2] cycloaddition)
CC(=O)N/C=C/O.O
* CC(=O)NCC(O)O, ΔE = -97 ± 2 kJ/mol  (addition)
* CC(=O)NC(O)CO, ΔE = -83 ± 2 kJ/mol  (addition)
* C.O=C(O)N/C=C/O, ΔE = -28 ± 2 kJ/mol
C=CO.O/C=C/S
* C[C@@H](O)[C@@H](O)C=S, ΔE = -107 ± 2 kJ/mol  (addition)
* C[C@@H](O)[C@H](O)C=S, ΔE = -100 ± 2 kJ/mol  (addition)
* CC=O.O=CCS, ΔE = -71 ± 2 kJ/mol
* OCCC(O)C=S, ΔE = -91 ± 2 kJ/mol  (addition)
* O=CC(S)CCO, ΔE = -129 ± 2 kJ/mol  (addition)
* O=CCC(S)CO, ΔE = -124 ± 2 kJ/mol  (addition)
Nc1ccccc1.O/C=C\Cl
* NC1=C[C@@H]2C=C[C@H]1[C@H](O)[C@@H]2Cl, ΔE = 12 ± 3 kJ/mol  ([4+2] cycloaddition)
* N=C1C=CC=C[C@@H]1[C@H](O)CCl, ΔE = 9 ± 3 kJ/mol  (addition)
* N[C@@]1([C@@H](Cl)C=O)C=CC=CC1, ΔE = 35 ± 3 kJ/mol  (addition)
* NC1=CC=C[C@@H]([C@H](Cl)C=O)C1, ΔE = 6 ± 3 kJ/mol  (addition)
* NC1=C[C@@H]([C@H](Cl)C=O)CC=C1, ΔE = 17 ± 3 kJ/mol  (addition)
* N=C1C=CC=C[C@@H]1[C@@H](Cl)CO, ΔE = 24 ± 3 kJ/mol  (addition)
* NC1=CC(/C(Cl)=C/O)C=CC1, ΔE = 34 ± 3 kJ/mol  (addition)
* NC1(/C(Cl)=C/O)C=CCC=C1, ΔE = 63 ± 3 kJ/mol  (addition)
CC(=O)C(C)(C)N1SCC1N
* C=S.CC(=O)C(C)(C)/N=C/N, ΔE = 27 ± 3 kJ/mol  (retro-[2+2] cycloaddition)
* C=S.CC(=O)C(C)(C)/N=C\N, ΔE = 27 ± 3 kJ/mol  (retro-[2+2] cycloaddition)
* CC(=O)C(C)(C)NSCC=N, ΔE = -17 ± 3 kJ/mol
* CC(=O)SCC(N)N=C(C)C, ΔE = -97 ± 3 kJ/mol
* CSN(C=N)C(C)(C)C(C)=O, ΔE = -46 ± 3 kJ/mol
CC/C=C/O.N
* CCCC(N)O, ΔE = -77 ± 2 kJ/mol  (addition)
* CC/C=C/N.O, ΔE = -15 ± 2 kJ/mol